Calculated reactions, lowest barriers found (gas phase, electronic energies; products apart; ±0.4 kcal/mol)

# C#CC=C=CCC(=O)O
- C#C/C=C\C=C.O=C=O: activation energy 42.8 kcal/mol, reaction energy -21.9 kcal/mol  (loss of carbon dioxide)
- C=C1C=C1/C=C\C(=O)O: activation energy 49.0 kcal/mol, reaction energy 7.3 kcal/mol
- C=C=CC#CCC(=O)O: activation energy 67.3 kcal/mol, reaction energy -0.7 kcal/mol  ([1,5] hydrogen shift)
- C#C/C=C1\CCC(=O)O1: activation energy 73.0 kcal/mol, reaction energy -24.9 kcal/mol
- OC12C=C=CC(=CC1)O2: activation energy 76.3 kcal/mol, reaction energy 51.7 kcal/mol